Computed reactions and barriers (gas phase, no zero-point energy; reactants and products apart)

reactant: C#C[C:1](CC)=[S:2].FC(Cl)CC[OH:3]
product: C#C[C@@:1](CC)([SH:2])[O:3]CC[C@@H](F)Cl
bonds: broken O3-H4; formed C1-O3, S2-H4
reaction energy: -0.40 ± 0.04 eV
barrier: 1.23 ± 0.04 eV

reactant: CCC(C#[CH:1])=[S:2].FC(Cl)CC[OH:3]
product: CCC(=C=[CH:1][O:3]CCC(F)Cl)[SH:2]
bonds: broken O3-H4; formed C1-O3, S2-H4
reaction energy: -0.72 ± 0.04 eV
barrier: 1.29 ± 0.04 eV

reactant: CCC(=S)[C:2]#[CH:1].FC(Cl)CC[OH:3]
product: CCC(=S)/[CH:2]=[CH:1]/[O:3]CCC(F)Cl
bonds: broken O3-H4; formed C1-O3, C2-H4
reaction energy: -1.56 ± 0.04 eV
barrier: 1.94 ± 0.04 eV

reactant: CCC(=S)[C:2]#[CH:1].FC(Cl)CC[OH:3]
product: CCC(=S)[C:2](=[CH2:1])[O:3]CCC(F)Cl
bonds: broken O3-H4; formed C1-H4, C2-O3
reaction energy: -1.39 ± 0.04 eV
barrier: 2.16 ± 0.04 eV

reactant: CCC(C#[CH:1])=[S:2].FC(Cl)CC[OH:3]
product: CCC(=C=[CH2:1])[S:2][O:3]CCC(F)Cl
bonds: broken O3-H4; formed C1-H4, S2-O3
reaction energy: -0.28 ± 0.04 eV
barrier: 2.27 ± 0.04 eV

---

reactant: CO/C=C(/SC)[CH2:1][O:2][F:3]
product: CO/C=C(/SC)[CH:1]=[O:2].[FH:3]
bonds: broken C1-H4, O2-F3; formed F3-H4
reaction energy: -3.30 ± 0.03 eV
barrier: 1.64 ± 0.09 eV

---

reactant: C/[CH:1]=C(\Cl)[CH:2]([SiH3])[NH:3][CH3:4]
product: C[CH2:1]/C(Cl)=[CH:2]/[SiH3].[NH:3]=[CH2:4]
bonds: broken C2-N3, C4-H5; formed C1-H5
reaction energy: +0.59 ± 0.02 eV
barrier: 2.29 ± 0.03 eV

reactant: C/C=C(\Cl)C([SiH3:1])[NH:2]C
product: C/C=C(\Cl)C([SiH2-:1])[NH2+:2]C
bonds: broken Si1-H3; formed N2-H3
reaction energy: +1.89 ± 0.03 eV
barrier: 2.42 ± 0.03 eV

reactant: C/C=[C:1](\[Cl:2])[CH:3]([SiH3])NC
product: CC=[C:1]=[C:3]([SiH3])NC.[ClH:2]
bonds: broken C1-Cl2, C3-H4; formed Cl2-H4
reaction energy: +1.08 ± 0.02 eV
barrier: 2.73 ± 0.02 eV

---

reactant: C/[C:1](S)=C\C(F)=[C:2]=O
product: C[C:1]1(S)C=C(F)[C:2]1=O
bonds: formed C1-C2
reaction energy: -0.45 ± 0.03 eV
barrier: 0.90 ± 0.02 eV

reactant: O=[C:2]=C(F)/C=C(/S)[CH3:1]
product: O=[CH:2]/C(F)=C\C(S)=[CH2:1]
bonds: broken C1-H3; formed C2-H3
reaction energy: -0.43 ± 0.02 eV
barrier: 1.06 ± 0.02 eV

reactant: C/C([SH:1])=[CH:2]\C(F)=[C:3]=[O:4]
product: CC(=[S:1])[CH:2]1C(F)=[C:3]1[OH:4]
bonds: broken S1-H5; formed C2-C3, O4-H5
reaction energy: +1.40 ± 0.02 eV
barrier: 2.24 ± 0.02 eV

---

reactant: C=C([SH:1])[S:2]CC(C)(C)CS
product: C=C([S-:1])[SH+:2]CC(C)(C)CS
bonds: broken S1-H3; formed S2-H3
reaction energy: +1.39 ± 0.03 eV
barrier: 1.64 ± 0.03 eV

reactant: CC(C)(CS)CSC(=[CH2:1])[SH:2]
product: CC(C)(CS)CSC([CH3:1])=[S:2]
bonds: broken S2-H3; formed C1-H3
reaction energy: -0.55 ± 0.03 eV
barrier: 2.06 ± 0.03 eV

reactant: CC(C)(CS[C:2](S)=[CH2:1])C[SH:3]
product: CC1(C)CS[CH:2](S)[CH2:1][S:3]C1
bonds: broken S3-H4; formed C1-S3, C2-H4
reaction energy: -0.77 ± 0.03 eV
barrier: 2.61 ± 0.03 eV

reactant: CC(C)(CS)CS[C:2](=[CH2:1])[SH:3]
product: CC(C)(CS)CS[C:2]#[CH:1].[SH2:3]
bonds: broken C1-H4, C2-S3; formed S3-H4
reaction energy: +1.52 ± 0.03 eV
barrier: 3.31 ± 0.03 eV

reactant: C=C(S)SC[C:1](C)(C)[CH2:2][SH:3]
product: C=C(S)SC[CH:1](C)C.[CH2:2]=[S:3]
bonds: broken C1-C2, S3-H4; formed C1-H4
reaction energy: +1.23 ± 0.03 eV
barrier: 3.53 ± 0.03 eV

reactant: CC(C)(CS)C[S:3][C:2](S)=[CH2:1]
product: CC(C)(CS)C[SH:3].S[C:2]#[CH:1]
bonds: broken C1-H4, C2-S3; formed S3-H4
reaction energy: +1.72 ± 0.03 eV
barrier: 3.69 ± 0.09 eV

---

reactant: O=[C:1]1PS[C@H](F)[C@:3](F)([Br:4])[O:2]1
product: O=[C:1](PSC(F)[C:3](F)=[O:2])[Br:4]
bonds: broken C1-O2, C3-Br4; formed C1-Br4
reaction energy: -0.39 ± 0.03 eV
barrier: 1.31 ± 0.03 eV

reactant: O=[C:1]1PS[C@H](F)[C@@:3](Br)([F:4])[O:2]1
product: O=[C:1](PSC(F)[C:3](Br)=[O:2])[F:4]
bonds: broken C1-O2, C3-F4; formed C1-F4
reaction energy: -0.27 ± 0.03 eV
barrier: 1.72 ± 0.03 eV

reactant: F[C@H]1S[PH:2]C(=[O:1])O[C@@]1(F)Br
product: F[C@H]1S[P:2]=C([OH:1])O[C@@]1(F)Br
bonds: broken P2-H3; formed O1-H3
reaction energy: +0.47 ± 0.03 eV
barrier: 2.34 ± 0.03 eV

reactant: O=C1O[C@@](F)(Br)[C@@H:1]([F:2])[S:3][PH:4]1
product: O=C(OC(F)(Br)[CH:1]=[S:3])[PH:4][F:2]
bonds: broken C1-F2, S3-P4; formed F2-P4
reaction energy: +0.27 ± 0.03 eV
barrier: 2.41 ± 0.03 eV

reactant: O=C1O[C@:1](Br)([F:2])[C@@H:3](F)[S:4]P1
product: O=C1O[C:1](Br)([CH:3](F)[F:2])[S:4]P1
bonds: broken C1-F2, C3-S4; formed C1-S4, F2-C3
reaction energy: -0.35 ± 0.03 eV
barrier: 3.18 ± 0.03 eV